Computed reactant, transition state and product (gas phase, no zero-point energy; from a machine-learned potential, ±0.6 kcal/mol)

O=CN(CF)CC1CC1 → C=C1CC1.O/C=N\CF

Start (Å)
C 0.33 -0.57 -0.63
N -0.03 -1.26 0.60
C 0.81 -2.19 1.15
O 0.61 -2.78 2.19
C -1.22 -0.92 1.29
C 0.60 0.90 -0.44
C 0.50 1.80 -1.64
C -0.53 1.88 -0.54
F -1.04 0.19 2.10
H -0.48 -0.69 -1.35
H 1.20 -1.07 -1.03
H 1.71 -2.36 0.54
H -1.50 -1.75 1.93
H -2.00 -0.67 0.58
H 1.37 1.13 0.28
H 1.21 2.60 -1.73
H 0.19 1.35 -2.57
H -1.51 1.49 -0.75
H -0.51 2.73 0.12

Saddle point (Å), 83 kcal/mol above the start
C -0.39 -0.27 -1.13
N -0.35 -2.03 0.32
C 0.88 -1.74 0.66
O 1.23 -0.72 1.34
C -1.45 -1.62 1.14
C 0.28 0.77 -0.50
C 1.22 1.81 -0.97
C -0.06 2.18 -0.22
F -1.52 -0.27 1.48
H -1.46 -0.38 -1.05
H 0.09 -0.88 -1.88
H 1.66 -2.32 0.16
H -1.41 -2.18 2.07
H -2.38 -1.85 0.61
H 0.75 0.18 0.56
H 2.15 1.94 -0.44
H 1.26 2.02 -2.03
H -0.86 2.63 -0.79
H 0.05 2.54 0.79

Product (Å), 39 kcal/mol from the start
C -1.33 -0.31 -1.90
N 0.55 -2.01 1.14
C 1.69 -1.46 1.13
O 2.05 -0.22 1.51
C -0.64 -1.41 1.57
C -0.66 0.73 -1.44
C 0.61 1.44 -1.32
C -0.68 1.98 -0.67
F -0.51 -0.09 2.09
H -2.39 -0.41 -1.71
H -0.84 -1.08 -2.48
H 2.54 -2.01 0.76
H -1.08 -1.99 2.38
H -1.33 -1.32 0.73
H 1.26 0.23 1.85
H 1.37 1.04 -0.66
H 0.98 1.97 -2.18
H -1.13 2.85 -1.11
H -0.76 1.91 0.41

Changing bonds at start, saddle and product (Å; atoms numbered as listed): C1–N2 1.45, 2.29, 3.96; C6–H15 1.08, 1.29, 3.85; O4–H15 4.42, 1.29, 0.97